Lowest calculated barriers found (gas phase, no zero-point energy; ±0.6 kcal/mol)

# CC(=O)COC/N=C/N
  C=C1COCNC(N)O1   barrier 34.1 kcal/mol   ΔE = 8.7 kcal/mol
  CC1=COCNC(N)O1   barrier 38.2 kcal/mol   ΔE = 4.7 kcal/mol
  CC(=O)COCNC=N   barrier 49.2 kcal/mol   ΔE = -1.2 kcal/mol
  C[C@]1(O)COC=N[C@H]1N   barrier 56.5 kcal/mol   ΔE = -11.2 kcal/mol
  C/C(O)=C\OC/N=C/N   barrier 69.2 kcal/mol   ΔE = 10.9 kcal/mol